Loss of methylamine, calculated reaction energy (gas phase, no zero-point energy; products apart; closed-shell steps only; ±0.6 kcal/mol)

reaction energy in kcal/mol
- CNC(C)(O)/C(N)=C/N → CC(=O)/C(N)=C/N.CN: 3
- CNC(C)(C)CN=C=O → CC(C)=CN=C=O.CN: 16
- CC(OCN)C1(N)CC1 → CC(=O)C1(N)CC1.CN: 5
- C[C@@H]1C[C@]1(F)[C@H](S)CN → CN.C[C@@H]1C[C@]1(F)C=S: 24